Isomers by computed energy, kcal/mol (gas phase, electronic energies; best shapes found)

NOC1CCCC1 < CCC1CCNO1 < C=CC(CC)ON
0, 1 ± 1, 16 ± 1

C=CC(C)=C=P < C=CC#CPC < C=CC1=P(C)=C1 < CC=C=C1CP1
0, 1 ± 1, 3 ± 1, 13 ± 1

C=CC#C/C(F)=N\S < FC12N=S1C2=C1CC1 < FC(=C=C1CC1)N=S
0, 6 ± 2, 37 ± 2

CC1(F)CCOC1(C)C < C[C@@H]1C[C@](C)(O)[C@@]1(C)F < C=CC(C)(F)C(C)(C)O < C[C@@H]1OC(C)(C)[C@]1(C)F
0, 9 ± 1, 10 ± 1, 13 ± 1

O=CC1=CCCCC[SiH]1Cl ≈ O=C/C=C1/CCCC[SiH]1Cl < OC=C=C1CCCC[SiH]1Cl < C=CC[SiH](Cl)C(=C)/C=C\O < CCCC[SiH](Cl)C#CC=O < O=CC#CCCCC[SiH2]Cl
0, 0, 22 ± 1, 27 ± 1, 30 ± 1, 43 ± 1

CC1=CC(C)(Br)CO1 ≈ CC1=CC(C)(Br)OC1 < C=C(C)C(Br)C(C)=O < CC1=CC(CBr)OC1
0, 0, 4 ± 1, 8 ± 1